Calculated reaction path (gas phase, electronic energies; ±3 kJ/mol)

C=C(C)C(O)(S)N=C(N)N → C=C(C)/C(O)=N\C(=N)N.S (loss of hydrogen sulfide)

Reactant (Å):
C -1.48 -2.26 0.32
C -0.51 -1.35 0.35
C 0.93 -1.71 0.11
C -0.84 0.12 0.57
O -2.20 0.34 0.82
S 0.06 0.60 2.17
N -0.57 0.88 -0.60
C 0.54 1.38 -0.97
N 1.71 1.58 -0.27
N 0.63 1.83 -2.28
H -1.25 -3.30 0.14
H -2.52 -1.99 0.45
H 1.56 -1.43 0.95
H 1.31 -1.19 -0.77
H 1.02 -2.78 -0.05
H -2.39 -0.05 1.68
H -0.36 1.87 2.12
H 2.55 1.53 -0.82
H 1.76 1.16 0.64
H -0.27 1.83 -2.73
H 1.11 2.72 -2.38

Transition state (Å), 68 kJ/mol above it:
C -1.52 -2.22 0.32
C -0.64 -1.24 0.14
C 0.80 -1.54 -0.15
C -1.14 0.17 0.10
O -2.33 0.39 0.67
S 0.72 0.64 2.61
N -0.68 1.14 -0.58
C 0.60 1.36 -0.96
N 1.54 1.44 -0.07
N 0.78 1.59 -2.29
H -1.19 -3.25 0.31
H -2.58 -2.05 0.46
H 1.45 -1.11 0.61
H 1.10 -1.15 -1.12
H 0.94 -2.62 -0.16
H -2.48 -0.28 1.34
H 0.13 1.81 2.88
H 2.46 1.73 -0.39
H 1.26 1.15 1.10
H -0.05 1.76 -2.82
H 1.61 2.09 -2.57

Product (Å), at +25 kJ/mol:
C -1.57 -2.06 -0.36
C -0.64 -1.17 -0.03
C 0.81 -1.53 0.09
C -1.07 0.25 0.21
O -2.24 0.39 0.86
S 1.04 1.11 3.12
N -0.49 1.32 -0.14
C 0.71 1.35 -0.85
N 1.81 1.55 -0.25
N 0.53 1.18 -2.21
H -1.30 -3.09 -0.55
H -2.61 -1.79 -0.49
H 1.24 -1.11 1.00
H 1.38 -1.13 -0.75
H 0.92 -2.61 0.09
H -2.50 -0.46 1.21
H -0.16 1.63 2.85
H 2.58 1.62 -0.90
H 1.50 1.40 1.89
H -0.40 1.39 -2.54
H 1.25 1.56 -2.80

Changing bonds at start, saddle and product (Å; atoms numbered as listed): C4–S6 1.89, 3.16, 3.70; N9–H19 1.01, 1.24, 2.17; S6–H19 2.35, 1.68, 1.35